Lowest calculated barriers found (gas phase, no zero-point energy; products apart; ±0.8 kcal/mol)

{
 "reactant": "C/C(Cl)=C(/[C@@H](C)O)[C@@]1(N)CO1",
 "reactions_kcal_mol": [
  {
   "product": "C/C(Cl)=C(\\C(=N)CO)C(C)O",
   "barrier": 32.9,
   "reaction_energy": -12.2
  },
  {
   "product": "C[C@@H](O)/C(=C(\\N)C=O)[C@@H](C)Cl",
   "barrier": 52.8,
   "reaction_energy": -20.7
  },
  {
   "product": "C[C@@H](O)C1=C(N)OC[C@]1(C)Cl",
   "barrier": 56.9,
   "reaction_energy": -27.3,
   "type": "[1,3] shift of a group"
  },
  {
   "product": "C/C(Cl)=C(\\C(N)=C/O)C(C)O",
   "barrier": 57.7,
   "reaction_energy": -8.1
  },
  {
   "product": "C=C=C([C@@H](C)O)[C@@]1(N)CO1.Cl",
   "barrier": 67.0,
   "reaction_energy": 31.1,
   "type": "loss of hydrogen chloride"
  }
 ]
}